Computed activation energies (electronic energies, gas phase; relative to the pair in contact; ±0.7 kcal/mol)

# C=C(C)/C=C/C(C)=O.[BH4-]

| product | barrier (kcal/mol) | kind |
|---|---|---|
| B.CC(C)=C/C=C(\C)[O-] | 16.4 | hydrogen transfer between molecules |
| B.CC(C)=C/C=C(/C)[O-] | 19.9 | hydrogen transfer between molecules |
| [BH3-]C(C)(O)/C=C/C(=C)C | 51.4 | addition |
| C=C(C)[C@H]1[BH2-][C@@H]1C(C)=O.[H][H] | 58.0 |  |